Isomers, calculated energies in kcal/mol (gas phase, no zero-point energy; best shapes found; machine-learned potential)

CN[Si](C)(C)S[SiH3]  0.0
C[Si](C)(S)NC[SiH3]  18.2 ± 0.5
C[SiH](C)NC[SiH2]S  22.0 ± 0.5
C[Si](C)([S-])[NH2+]C[SiH3]  27.7 ± 0.5
C[Si](C)(C[SiH3])NS  33.8 ± 0.5

---

C=C[C@]1(N)C[C@@](C)(Cl)[C@@H](C)O1  0.0
C=C=C(N)C[C@@](C)(Cl)[C@@H](C)O  21.9 ± 0.8
C=[C-]/C([NH3+])=C/[C@@](C)(Cl)[C@@H](C)O  81.6 ± 0.8

---

N[C@H](F)[C@H](Cl)C(=S)[C@@H](O)F  0.0
N[C@@H](Cl)[C@@H](F)C(=S)[C@@H](O)F  0.3 ± 0.7
N[C@@H](Cl)/C(F)=C(\S)[C@@H](O)F  2.7 ± 0.7
N[C@@H](Cl)[C@@H](F)[C@]1(S)O[C@H]1F  17.8 ± 0.7

---

C=C1OCOCC1C  0.0
C=C1COCOC1C  2.0 ± 0.3
C1=C\OCOCCC/1  5.8 ± 0.3
C1OC[C@@H]2CC[C@@H]2O1  6.6 ± 0.3

---

CC1=NSC(Cl)OC1  0.0
C[C@@]1(N=S)CO[C@H]1Cl  36.9 ± 2.1
C=[O+]C(Cl)/C(C)=N\[S-]  59.9 ± 2.1
C[C@@]1(N[S-])C=[O+][C@H]1Cl  60.7 ± 2.1

---

C[C@@]1(F)S[C@H]1C=N  0.0
C/C(F)=C(/S)C=N  0.1 ± 0.5
CC(=S)C(F)C=N  1.9 ± 0.5
C=C(F)S/C=C\N  5.6 ± 0.5
C=C(F)C(S)C=N  6.3 ± 0.5
CC1(F)S/C1=C/N  9.9 ± 0.5
C/C(F)=[S+]/[CH-]C=N  38.2 ± 0.5